Computed reactions and their energies (electronic energies, gas phase; products apart; closed-shell steps only; machine-learned potential, ±0.6 kcal/mol)

# CCC(ON)N1C=CCO1
- CCC(/N=C/CC=O)ON: ΔE -38.9 kcal/mol
- CCC(/N=C\CC=O)ON: ΔE -35.0 kcal/mol
- CC[C@@H]1ON[C@@H]2CCON12: ΔE -19.1 kcal/mol
- CCC([NH2+][O-])N1C=CCO1: ΔE 14.7 kcal/mol  ([1,2] shift of a group)

# C=CC(C)(S)/C(N)=C/C
- C=C[C@@]1(C)S[C@@]1(N)CC: ΔE -3.5 kcal/mol
- CC1=CC[C@@H](C)[C@@]1(N)S: ΔE -18.0 kcal/mol
- C[C@@H]1C(=N)[C@@](C)(S)[C@@H]1C: ΔE -2.5 kcal/mol
- C=C/C(C)=C(/N)C=C.S: ΔE 15.7 kcal/mol  (loss of hydrogen sulfide)
- C=C[C@@]1(N)[C@H](C)[C@]1(C)S: ΔE 9.7 kcal/mol
- C/C=C(\C)S.CC=C=N: ΔE 27.7 kcal/mol
- C/C=C(/C)S.CC#CN: ΔE 36.9 kcal/mol
- C/C=C\N.C=CC(C)=S: ΔE 18.4 kcal/mol

# O=C[C@@]1(O)C[Si@@]1(S)Br
- O=C=C(O)C[SiH](S)Br: ΔE -0.8 kcal/mol
- CC(O)(C=O)[Si](=S)Br: ΔE -13.8 kcal/mol

# C#C[C@@](C)(N[C@@H](C)N)OC
- C=C=C(C)NC(C)N.C=O: ΔE 6.7 kcal/mol  (loss of formaldehyde)
- C#C/C(C)=N/C(C)N.CO: ΔE 12.0 kcal/mol  (loss of methanol)
- CO[C@@]1(C)C=CN[C@H](C)N1: ΔE -36.9 kcal/mol

# C=C(NC)NOC
- C=O.CNC(C)=N: ΔE -34.9 kcal/mol  (loss of formaldehyde)
- CN/C(C)=N\OC: ΔE -18.7 kcal/mol  ([1,3] hydrogen shift)
- CNC1(OC)CN1: ΔE -19.7 kcal/mol

# C=C=C1CCNC1C
- C=CNCCC#CC: ΔE 12.3 kcal/mol
- C#C/C(=C\C)CCN: ΔE 9.3 kcal/mol
- C=C=C(C=C)CCN: ΔE 11.2 kcal/mol
- C=C/C(=C\C)CC=N: ΔE -7.4 kcal/mol
- C=C[C@@]12CCN1[C@@H]2C: ΔE 17.7 kcal/mol